Calculated relative energies of isomers, kcal/mol (electronic energies, gas phase; best shapes found; ±0.7 kcal/mol)

isomer,energy
BN(/C=C(\C)N=C)OCC,0.0
BN(OCC)C1CN=C1C,1.5
CCON1BN2C[C@@H]1[C@@H]2C,6.7

---

isomer,energy
C[C@@]12CCN[C@@](Br)(SC1)S2,0.0
CC1(CS)CCN=C(Br)S1,2.6
CC1=CCNC(S)(Br)SC1,16.1
CC1=CC[NH2+]C([S-])(Br)SC1,29.7
CC1([S-])CC[NH+]=C(Br)SC1,43.2